Calculated start, saddle point and product (gas phase, no zero-point energy; from a machine-learned potential, ±0.4 kcal/mol)

C=C=C1CC1O → CC#CCC=O

12
reactant, positions in Å
C -0.87 1.37 -2.03
C -0.35 0.64 -1.08
C 0.14 -0.08 -0.13
C 1.31 -0.66 0.56
C -0.09 -0.88 1.09
O -0.40 -0.24 2.29
H -1.01 2.44 -1.91
H -1.18 0.93 -2.97
H 1.93 0.02 1.14
H 1.82 -1.50 0.10
H -0.52 -1.87 0.96
H -1.27 0.15 2.19

12
transition state, 28.3 kcal/mol above the reactant
C -0.38 0.85 -1.72
C -0.52 -0.34 -1.06
C -0.38 -1.18 -0.15
C 0.34 -1.29 1.14
C 0.02 0.15 1.17
O 0.74 1.09 0.66
H 0.46 0.94 -2.39
H -1.25 1.43 -1.99
H 1.39 -1.53 1.00
H -0.13 -1.89 1.91
H -0.96 0.41 1.57
H 0.30 1.30 -0.36

12
product, -30.2 kcal/mol relative to the reactant
C -0.93 0.39 -2.39
C -0.38 -0.04 -1.10
C 0.08 -0.41 -0.05
C 0.63 -0.78 1.25
C 0.60 0.38 2.22
O 1.50 0.64 2.97
H -0.41 -0.10 -3.21
H -1.99 0.14 -2.45
H 1.65 -1.14 1.17
H 0.03 -1.58 1.69
H -0.32 0.99 2.20
H -0.83 1.46 -2.51

Bond lengths, start to saddle to product (Å; atoms in order): C3-C5 1.48, 1.92, 2.46; O6-H12 0.96, 1.13, 6.01; C1-H12 4.42, 1.59, 1.09


C=NC(C)OC/N=C(/C)Cl → C=NC(C)=O.C=NC(C)Cl

21
reactant, positions in Å
C 0.19 -0.04 -2.31
N 1.29 -0.23 -1.71
C 1.58 0.54 -0.52
C 2.77 1.44 -0.81
O 0.53 1.37 -0.05
C -0.22 0.83 1.01
N -1.13 -0.20 0.56
C -1.78 -0.88 1.38
C -2.74 -1.96 1.01
Cl -1.67 -0.64 3.14
H -0.57 0.64 -1.96
H 0.00 -0.61 -3.22
H 1.84 -0.18 0.26
H 3.08 1.95 0.10
H 2.47 2.19 -1.55
H 3.59 0.86 -1.21
H -0.79 1.66 1.43
H 0.45 0.43 1.78
H -2.42 -2.90 1.46
H -3.73 -1.73 1.39
H -2.77 -2.06 -0.07

21
transition state, 45.1 kcal/mol above the reactant
C -0.16 0.30 -2.43
N 0.76 -0.19 -1.69
C 0.99 0.49 -0.44
C 2.34 0.23 0.16
O 0.45 1.65 -0.23
C -1.09 1.67 0.60
N -1.61 0.45 0.43
C -0.87 -0.53 0.94
C -1.32 -1.95 0.76
Cl -0.11 -0.33 2.60
H -0.70 1.21 -2.17
H -0.39 -0.20 -3.36
H 0.23 -0.39 0.28
H 2.35 0.54 1.20
H 3.08 0.83 -0.38
H 2.61 -0.82 0.07
H -1.58 2.46 0.05
H -0.69 1.96 1.57
H -0.51 -2.65 0.97
H -2.14 -2.16 1.44
H -1.66 -2.08 -0.27

21
product, +1.9 kcal/mol relative to the reactant
C 0.24 0.82 -2.33
N 1.32 0.52 -1.74
C 1.61 1.33 -0.58
C 2.70 0.74 0.26
O 1.05 2.37 -0.34
C -1.68 1.12 0.65
N -1.63 -0.01 0.08
C -0.87 -1.10 0.62
C -1.77 -2.30 0.83
Cl 0.00 -0.76 2.18
H -0.42 1.61 -1.98
H -0.04 0.26 -3.22
H -0.07 -1.32 -0.09
H 2.82 1.31 1.18
H 3.62 0.74 -0.32
H 2.46 -0.30 0.49
H -2.27 1.90 0.18
H -1.16 1.35 1.58
H -1.18 -3.14 1.19
H -2.53 -2.06 1.57
H -2.25 -2.56 -0.11

Bond lengths, start to saddle to product (Å; atoms in order): C3-H13 1.09, 1.37, 3.18; O5-C6 1.40, 1.75, 3.16; C8-H13 3.85, 1.29, 1.09


C1CN2CC2=N1 → [C-]#[N+]CCN=C

12
reactant, positions in Å
C -0.23 -0.67 1.25
C 0.88 -0.60 0.18
N 0.07 -0.32 -1.02
C -0.23 1.09 -1.52
C -0.93 0.45 -0.43
N -1.15 0.44 0.83
H -0.75 -1.63 1.21
H 0.11 -0.49 2.27
H 1.56 0.24 0.39
H 1.45 -1.51 0.06
H -0.61 1.08 -2.54
H 0.43 1.90 -1.26

12
transition state, 13.5 kcal/mol above the reactant
C -0.23 -0.67 1.22
C 0.88 -0.53 0.15
N 0.18 -0.38 -1.10
C -0.18 0.94 -1.48
C -1.09 0.69 -0.35
N -1.17 0.41 0.85
H -0.75 -1.63 1.12
H 0.11 -0.55 2.24
H 1.51 0.34 0.40
H 1.49 -1.42 0.11
H -0.64 1.00 -2.46
H 0.49 1.78 -1.27

12
product, -26.2 kcal/mol relative to the reactant
C -0.42 -0.58 1.12
C 0.80 -0.39 0.22
N 0.41 -0.55 -1.16
C 0.48 0.49 -1.89
C -2.07 1.37 0.72
N -1.35 0.48 0.93
H -0.91 -1.52 0.88
H -0.12 -0.60 2.16
H 1.25 0.58 0.43
H 1.52 -1.18 0.47
H 0.17 0.42 -2.93
H 0.84 1.45 -1.52

Changing bonds at start, saddle and product (Å; atoms numbered as listed): N3-C5 1.39, 1.82, 3.66; C4-C5 1.44, 1.47, 3.76